Lowest calculated barriers found (gas phase, electronic energies; relative to separate molecules; products apart, ions in contact; closed-shell steps only; machine-learned potential)

reaction, reaction energy, barrier (kcal/mol)
C=C/N=C(/CSC)N(C)BN -> C/N=C(CSC)/N=C/CBN | 16.6 ± 0.8 | 47.8 ± 0.8
C=C/N=C(/CSC)N(C)BN -> C=C[N-]C(CSC)[N+](=C)BN | 53.5 ± 2.2 | 87.1 ± 2.1
C=C/N=C(/CSC)N(C)BN -> C.C=C=N/C(CSC)=N\BN | 25.6 ± 0.8 | 93.5 ± 0.8
C=C/N=C(/CSC)N(C)BN -> C=CN=C=[N+](C)[BH-]=N.CSC | 72.5 ± 0.8 | 99.0 ± 0.8
CNC(C#N)(SC)C(=O)O -> CNC(=C=N)SC.O=C=O | 13.9 ± 0.7 | 45.0 ± 0.7
CNC(C#N)(SC)C(=O)O -> C=S.CNC(C#N)=C(O)O | 36.3 ± 0.7 | 50.0 ± 0.7
CNC(C#N)(SC)C(=O)O -> C=N.CSC(=C=N)C(=O)O | 31.8 ± 0.7 | 64.3 ± 0.7
CNC(C#N)(SC)C(=O)O -> CSC1(C#N)N(C)C1(O)O | 27.8 ± 0.7 | 66.8 ± 0.7
CNC(C#N)(SC)C(=O)O -> CNC(C#N)SC.O=C=O | -10.1 ± 0.7 | 78.3 ± 0.7
C=C=C(C(=C)C)C(S)C(C)=O -> C=C=C1C(=C)C[C@](C)(O)[C@H]1S | -3.1 ± 0.8 | 50.3 ± 0.8
C=C=C(C(=C)C)C(S)C(C)=O -> C=C[C@]1(C(=C)C)CC(=O)[C@@H]1S | -3.8 ± 0.8 | 58.6 ± 2.2
C=C=C(C(=C)C)C(S)C(C)=O -> C=C=C1[C@H](S)C(=C)OC[C@H]1C | 6.4 ± 0.8 | 67.6 ± 0.8
C=C=C(C(=C)C)C(S)C(C)=O -> C=C=C(C=S)C(=C)C.CC=O | 27.6 ± 0.8 | 76.7 ± 0.8
C/C=C(C)/C(C)=N/CC -> C.C=NC(=C)/C(C)=C/C | 22.6 ± 0.6 | 78.5 ± 0.6
C[C@H]1C[C@]12N=C(Cl)NN2 -> CCCc1nc(Cl)n[nH]1 | -45.3 ± 0.6 | 53.3 ± 0.6
C[C@H]1C[C@]12N=C(Cl)NN2 -> C=CCC1=NC(Cl)NN1 | -11.7 ± 0.6 | 55.0 ± 0.7
C[C@H]1C[C@]12N=C(Cl)NN2 -> CC(C)c1nc(Cl)n[nH]1 | -46.1 ± 0.6 | 55.2 ± 0.6
C[C@H]1C[C@]12N=C(Cl)NN2 -> CC(C)c1n[nH]c(Cl)n1 | -45.4 ± 0.6 | 57.6 ± 2.1
C=C=C1CC1=N.FC1(F)C2CN21 -> C=CC1=C([NH-])C1.FC1(F)C2=[N+]1C2 | 43.9 ± 2.2 | 54.3 ± 2.2
C=C=C1CC1=N.FC1(F)C2CN21 -> C=C(C1=C(N)C1)[C@H]1[C@@H]2N1C2(F)F | -36.9 ± 0.8 | 63.2 ± 0.8
CC1(C)CC=C1N=O -> C=CC(N=O)=C(C)C | -9.0 ± 0.6 | 35.7 ± 0.6
CC1(C)CC=C1N=O -> C=C(C)CC=C=NO | -3.3 ± 2.1 | 45.8 ± 2.1
CC1(C)CC=C1N=O -> CC1(C)CC2ON=C21 | 18.1 ± 2.1 | 47.4 ± 2.1
CC1(C)CC=C1N=O -> CC1(C)C=C/C1=N\O | -14.4 ± 2.1 | 77.3 ± 2.1
C=COC(C)(F)O/C(S)=C/Br -> C=COC(C)(O)F.S=C=CBr | 16.5 ± 0.8 | 42.2 ± 0.8
C=COC(C)(F)O/C(S)=C/Br -> C[C@]1(F)OCC[C@@H](Br)C(=S)O1 | -24.9 ± 0.8 | 44.5 ± 0.8
C=COC(C)(F)O/C(S)=C/Br -> C=COC(=C)F.O=C(S)CBr | 11.1 ± 0.8 | 45.0 ± 0.8
C=COC(C)(F)O/C(S)=C/Br -> C=COC(=C)O/C(S)=C/Br.F | 26.9 ± 0.8 | 52.6 ± 0.8
C=COC(C)(F)O/C(S)=C/Br -> C=COC(C)(F)OC(=S)CBr | -11.3 ± 0.8 | 54.2 ± 0.8
C=COC(C)(F)O/C(S)=C/Br -> CC1(F)OCCS/C(=C\Br)O1 | -17.5 ± 0.8 | 59.8 ± 2.2
C=COC(C)(F)O/C(S)=C/Br -> C=C(F)O/C(S)=C/Br.CC=O | 21.3 ± 0.8 | 63.3 ± 0.8
CC1CC(O)=C(Cl)C1 -> C[C@H]1CC(=O)[C@@H](Cl)C1 | -6.5 ± 0.6 | 73.5 ± 0.6
CC1CC(O)=C(Cl)C1 -> O[C@@]12C[C@@H](C[C@H]1Cl)C2 | 12.3 ± 0.6 | 78.1 ± 2.1
CC1CC(O)=C(Cl)C1 -> O[C@H]1C[C@@H]2C[C@@]1(Cl)C2 | 13.1 ± 0.6 | 80.1 ± 2.1
CC1CC(O)=C(Cl)C1 -> CC(C)CC(Cl)=C=O | 19.6 ± 0.6 | 89.7 ± 0.6
CC1CC(O)=C(Cl)C1 -> C[C@H]1C=C[C@@](O)(Cl)C1 | 2.0 ± 0.6 | 90.0 ± 2.1
C=N[SiH](C)/N=C(/N)C(C)C -> C=N[SiH](C)NC(=N)C(C)C | -2.7 ± 0.7 | 43.4 ± 0.7
CC1(C)CN1CC=O -> C=NCC(C)C.[C-]#[O+] | -13.4 ± 0.6 | 55.5 ± 0.6
CC1(C)CN1CC=O -> CC(C)/C=N\CC=O | -13.2 ± 0.6 | 61.4 ± 0.6
CC1(C)CN1CC=O -> C=CO.CC1(C)C=N1 | 31.7 ± 0.6 | 65.7 ± 0.6
CC1(C)CN1CC=O -> C=C(C)CNCC=O | -9.0 ± 0.6 | 65.8 ± 0.6
CCC(=O)[SiH3].O/C=C/C1=CC1 -> CC[C@](O)([SiH3])[C@@H](C=O)C1=CC1 | -16.4 ± 0.8 | 13.6 ± 0.8
CCC(=O)[SiH3].O/C=C/C1=CC1 -> CCC(=O)[SiH2]C(O)C=C1CC1 | -36.9 ± 0.8 | 25.4 ± 0.8
CCC(=O)[SiH3].O/C=C/C1=CC1 -> CCC(=O)[SiH2]C1(/C=C/O)CC1 | -53.0 ± 0.8 | 38.1 ± 0.8